Calculated barriers (gas phase, no zero-point energy; closed-shell steps only)

reactant: CN(C)[C@H]1CCC[C@@H]1C(=O)N=[N+]=[N-]
product: CN(C)[C@H]1CCC[C@@H]1c1nnno1
barrier: 77 ± 4 kJ/mol

reactant: CN(C)[C@H]1CCC[C@@H]1C(=O)N=[N+]=[N-]
product: CN(C)[C@H]1CCC[C@@H]1N=C=O.N#N
barrier: 112 ± 4 kJ/mol

reactant: CNC(C)(Br)CCS
product: C/[NH+]=C(/C)CCS.[Br-]
barrier: 62 ± 3 kJ/mol

reactant: CNC(C)(Br)CCS
product: Br.CN/C(C)=C/CS
barrier: 81 ± 2 kJ/mol

reactant: CNC(C)(Br)CCS
product: C=CC(C)(Br)NC.S
barrier: 339 ± 2 kJ/mol

reactant: C=C(C)C(C)C(=O)N=O
product: C/C=C(\C)CON=C=O
barrier: 132 ± 9 kJ/mol

reactant: C=C(C)C(C)C(=O)N=O
product: C=C1CONC(=O)C1C
barrier: 157 ± 9 kJ/mol

reactant: C=C(C)C(C)C(=O)N=O
product: C=C(C)/C(C)=C(\[O-])[NH+]=O
barrier: 178 ± 9 kJ/mol

reactant: C=C(C)C(C)C(=O)N=O
product: C=C(C)C1(C)C(=O)N1O
barrier: 211 ± 9 kJ/mol

reactant: CCOC(C)=C=C(N)CC
product: C=C.CC/C(N)=C/C(C)=O
barrier: 195 ± 3 kJ/mol

reactant: CCOC(C)=C=C(N)CC
product: C=C.CC/C(N)=C\C(C)=O
barrier: 199 ± 3 kJ/mol

reactant: CCOC(C)=C=C(N)CC
product: CC#CC(=N)CC.CCO
barrier: 203 ± 3 kJ/mol

reactant: CCOC(C)=C=C(N)CC
product: CC#CC(N)CC.CC=O
barrier: 206 ± 3 kJ/mol

reactant: CCOC(C)=C=C(N)CC
product: CCO/C(C)=C/C(=N)CC
barrier: 232 ± 3 kJ/mol

reactant: CCOC(C)=C=C(N)CC
product: CC/C(N)=C(/CC)C(C)=O
barrier: 258 ± 3 kJ/mol

reactant: CCOC(C)=C=C(N)CC
product: C=C.CCOC(C)C#CN
barrier: 267 ± 3 kJ/mol

reactant: CCOC(C)=C=C(N)CC
product: CC#CC(N)(CC)OCC
barrier: 334 ± 9 kJ/mol

reactant: CCOC(C)=C=C(N)CC
product: C.C/C=C(/N)C#COCC
barrier: 386 ± 3 kJ/mol

reactant: C/C(O)=C1\CCSSN1
product: CC1(O)C(=N)CCS1=S
barrier: 83 ± 3 kJ/mol

reactant: C/C(O)=C1\CCSSN1
product: CC(=O)C1(N)CCS1=S
barrier: 96 ± 3 kJ/mol

reactant: C/C(O)=C1\CCSSN1
product: C/C(O)=C1\CCS[NH+]1[S-]
barrier: 196 ± 9 kJ/mol

reactant: CC1=C(O)C(F)CCC1
product: CC1=C(O)C=CCC1.F
barrier: 259 ± 3 kJ/mol

reactant: CC1=C(O)C(F)CCC1
product: CC1=CCCC=C1O.F
barrier: 264 ± 3 kJ/mol

reactant: CC1=C(O)C(F)CCC1
product: C[C@H]1CCC[C@H](F)C1=O
barrier: 286 ± 3 kJ/mol

reactant: CC1=C(O)C(F)CCC1
product: C=C1CCCC=C1O.F
barrier: 304 ± 3 kJ/mol

reactant: CC1=C(O)C(F)CCC1
product: CC1=C=C(F)CCC1.O
barrier: 385 ± 3 kJ/mol

reactant: CC1=C(O)C(F)CCC1
product: CC(=C=O)CCCCF
barrier: 415 ± 3 kJ/mol